Computed reactions, easiest found (electronic energies, gas phase; reactants and products apart; closed-shell steps only; machine-learned potential)

# CC(=O)[C@@H]1C[O+]1[BH2-][C@H](C)C#CCl
* CC(=O)CCOBC(C)C#CCl, Ea = 174 ± 4 kJ/mol; ΔE -265 ± 4 kJ/mol
* CC(=O)[C@H](C)OB[C@H](C)C#CCl, Ea = 182 ± 4 kJ/mol; ΔE -257 ± 4 kJ/mol

# C=CC=C.N#C/C=C\S
* C=C[C@@H](C)[C@@H](C#N)C=S, Ea = 98 ± 3 kJ/mol; ΔE -74 ± 3 kJ/mol  (addition)
* N#C[C@@H]1CC=CC[C@@H]1S, Ea = 104 ± 3 kJ/mol; ΔE -167 ± 3 kJ/mol  ([4+2] cycloaddition)
* S/C=C\C1=NCC=CC1, Ea = 116 ± 3 kJ/mol; ΔE -102 ± 3 kJ/mol  ([4+2] cycloaddition)
* C=CCCC(C#N)C=S, Ea = 126 ± 3 kJ/mol; ΔE -72 ± 3 kJ/mol  (addition)
* C/C=C\CS/C=C\C#N, Ea = 135 ± 3 kJ/mol; ΔE -87 ± 3 kJ/mol  (addition)

# C/N=C(\C)C(C)(O)NC
* C/N=C(\C)C(C)=O.CN, Ea = 172 ± 3 kJ/mol; ΔE +52 ± 3 kJ/mol  (loss of methylamine)
* C/N=C(C)\C(C)=N\C.O, Ea = 228 ± 3 kJ/mol; ΔE +68 ± 3 kJ/mol  (loss of water)
* CN[C@@]1(C)O[C@@]1(C)NC, Ea = 298 ± 3 kJ/mol; ΔE +67 ± 3 kJ/mol
* C/C=N\C.CNC(C)=O, Ea = 324 ± 3 kJ/mol; ΔE +13 ± 3 kJ/mol
* C.C/N=C(\C)C(=O)NC, Ea = 332 ± 3 kJ/mol; ΔE -28 ± 3 kJ/mol  (loss of methane)

# N#C/C=C/C1CO1.c1ccoc1
* C1=C[C@@H]2O[C@H]1N=C2/C=C/[C@@H]1CO1, Ea = 145 ± 4 kJ/mol; ΔE +54 ± 4 kJ/mol  ([4+2] cycloaddition)
* C1=C[C@@H]([C@@H]2CO2)[C@H]2OC=C[C@H]2N=1, Ea = 165 ± 4 kJ/mol; ΔE +123 ± 4 kJ/mol  ([4+2] cycloaddition)
* C1=C[C@@H]([C@H]2CO2)[C@@H]2OC=C[C@@H]2N=1, Ea = 180 ± 4 kJ/mol; ΔE +125 ± 4 kJ/mol  ([4+2] cycloaddition)
* N#C[C@@H](/C=C1\CO1)[C@H]1CC=CO1, Ea = 201 ± 4 kJ/mol; ΔE +5 ± 4 kJ/mol  (addition)
* N#C[C@@H](/C=C1/CO1)[C@@H]1C=COC1, Ea = 208 ± 4 kJ/mol; ΔE +10 ± 4 kJ/mol  (addition)
* N#C[C@@H]1C=CCO[C@@H]2OC=C[C@@H]21, Ea = 217 ± 4 kJ/mol; ΔE -130 ± 4 kJ/mol
* N#C/C(=C/[C@@H]1CO1)[C@H]1C=CCO1, Ea = 235 ± 4 kJ/mol; ΔE -14 ± 4 kJ/mol  (addition)
* C(=C=N[C@@H]1CC=CO1)=C[C@@H]1CO1, Ea = 255 ± 4 kJ/mol; ΔE +138 ± 4 kJ/mol  (addition)

# CC1CNCON1C
* C=NC(C)CNCO, Ea = 247 ± 2 kJ/mol; ΔE -95 ± 2 kJ/mol
* CNC(C)CNC=O, Ea = 257 ± 9 kJ/mol; ΔE -182 ± 2 kJ/mol
* C=NCC(C)N(C)O, Ea = 270 ± 2 kJ/mol; ΔE +60 ± 2 kJ/mol
* CN(C)C1CNCO1, Ea = 354 ± 2 kJ/mol; ΔE -89 ± 2 kJ/mol

# C#C/C=C/C#N.C=CC=C
* C#C[C@@H]1CC=CC[C@H]1C#N, Ea = 85 ± 3 kJ/mol; ΔE -174 ± 3 kJ/mol  ([4+2] cycloaddition)
* C=C[C@@H]1CC=C=C[C@@H]1C#N, Ea = 100 ± 3 kJ/mol; ΔE -51 ± 3 kJ/mol  ([4+2] cycloaddition)
* C#C[C@@H]1C=C=NC[C@@H]1C=C, Ea = 186 ± 3 kJ/mol; ΔE +99 ± 3 kJ/mol  ([4+2] cycloaddition)